Easiest reactions found, calculated (electronic energies, gas phase; reactants and products apart; closed-shell steps only; from a machine-learned potential)

reaction, barrier, reaction energy (kcal/mol)
C=C(N)C=S>>NC1=CSC1,36.5 ± 0.4,9.1 ± 0.4
C=C(N)C=S>>N=C1CC1S,47.5 ± 0.4,27.2 ± 0.4
C=C(N)C=S>>N[C@@]12C[C@H]1S2,50.4 ± 0.5,31.5 ± 0.3
C=C(N)C=S>>S/C=C1/CN1,64.8 ± 2.0,32.9 ± 0.3
C=C(N)C=S>>CC(N)=C=S,68.9 ± 0.3,12.3 ± 0.3
C=C(N)C=S>>CC(=N)C=S,69.8 ± 0.3,1.6 ± 0.4
PC1C=NCCO1>>OCC/N=C\C=P,50.1 ± 0.5,6.1 ± 0.5
PC1C=NCCO1>>C1=COCC=N1.P,53.4 ± 2.1,19.1 ± 0.5
PC1C=NCCO1>>C1CO[C@@H]2P[C@@H]2N1,68.9 ± 0.5,7.9 ± 0.5
PC1C=NCCO1>>C=C/N=C\C(O)P,77.3 ± 0.5,12.4 ± 0.5
PC1C=NCCO1>>O=CCN/C=C\P,84.4 ± 0.6,-0.1 ± 0.5
PC1C=NCCO1>>C[C@@H]1N=C[C@@H](P)O1,85.4 ± 0.5,-9.0 ± 0.5
OCCN1CNC1N=S>>OC/C=N/CN/C=N\S,22.0 ± 2.1,-35.2 ± 2.1
OCCN1CNC1N=S>>OCC/N=C/N/C=N\S,30.4 ± 2.1,-42.7 ± 2.1
OCCN1CNC1N=S>>OC/C=N/CN/C=N/S,37.5 ± 2.1,-38.1 ± 2.1
OCCN1CNC1N=S>>OCCN1CNC=NS1,43.4 ± 2.1,-45.2 ± 2.1
OCCN1CNC1N=S>>OCCN1CN/C1=N\S,52.5 ± 2.1,-33.1 ± 2.1
CC(=C=N)CC(C)O>>CC1=C(N)OC(C)C1,48.8 ± 0.6,-20.4 ± 0.6
CC(=C=N)CC(C)O>>C[C@@H]1C[C@H](C)C(=N)O1,58.5 ± 0.6,-31.5 ± 0.6
CC(=C=N)CC(C)O>>C[C@@H](O)C[C@@H](C)C#N,66.1 ± 0.6,-26.7 ± 0.6
CC(=C=N)CC(C)O>>C[C@H](C#N)C[C@@H](C)O,67.0 ± 0.6,-25.2 ± 0.6
CC(=C=N)CC(C)O>>C=CCC(C)=C=N.O,73.1 ± 0.6,16.5 ± 0.6
CC(=C=N)CC(C)O>>CC(C)=C=N.CC=O,91.5 ± 0.6,14.8 ± 0.6
CC(=C=N)CC(C)O>>C.CC(=C=N)CC=O,92.0 ± 0.6,13.4 ± 0.6
CCCCOC(C)CC>>C=CCC.CCCCO,69.8 ± 0.4,19.6 ± 0.4
CCCCOC(C)CC>>CCCC.CCCC=O,91.3 ± 2.0,6.0 ± 0.4
CCCCOC(C)CC>>CC(C)C=O.CCCC,103.5 ± 2.1,5.0 ± 0.4
C=C[C@@H]1C2=C[C@@]21N>>C=CC=C=C[C]N,21.9 ± 0.5,-5.7 ± 0.5
C=C[C@@H]1C2=C[C@@]21N>>C=CC1=C(N)C=C1,51.0 ± 0.5,-12.9 ± 0.6
CC(Cl)=C=N.N#C/C(Cl)=C\O>>C[C@@H](Cl)C(=N)[C@](Cl)(C#N)C=O,20.4 ± 0.8,-32.8 ± 0.8
Nc1ccc(C2CCCO2)cc1>>N=C1C=CC(C2CCCO2)=CC1,81.2 ± 0.8,26.1 ± 0.8